Calculated reaction path (electronic energies, gas phase; machine-learned potential, ±0.6 kcal/mol)

CCC=C=C=C(O)NC → CCCC#C/C(O)=N/C ([1,5] hydrogen shift)

20
reactant, positions in Å
C 3.625 -1.041 0.677
C 2.809 -0.326 -0.396
C 1.955 0.768 0.180
C 0.633 0.778 0.114
C -0.630 0.764 0.046
C -1.948 0.813 -0.122
O -2.734 1.770 0.445
N -2.682 -0.046 -0.908
C -4.004 -0.457 -0.454
H 4.269 -0.338 1.207
H 2.969 -1.509 1.410
H 4.258 -1.812 0.241
H 3.489 0.098 -1.140
H 2.174 -1.040 -0.920
H 2.453 1.582 0.693
H -2.165 2.322 0.987
H -2.113 -0.798 -1.256
H -3.975 -0.999 0.495
H -4.438 -1.100 -1.216
H -4.638 0.414 -0.340

20
transition state, 34 kcal/mol above the reactant
C 2.992 -1.260 0.298
C 1.688 -0.994 -0.447
C 1.129 0.390 -0.180
C 0.521 0.666 1.031
C -0.499 0.855 1.748
C -1.698 0.789 0.893
O -2.896 0.944 1.465
N -1.591 0.583 -0.363
C -2.734 0.497 -1.244
H 3.750 -0.524 0.029
H 2.830 -1.195 1.373
H 3.383 -2.250 0.069
H 1.846 -1.100 -1.521
H 0.944 -1.738 -0.158
H 1.678 1.210 -0.641
H -2.714 1.097 2.401
H -0.234 0.466 -0.585
H -3.228 -0.469 -1.135
H -2.397 0.602 -2.271
H -3.460 1.277 -1.021

20
product, -16 kcal/mol relative to the reactant
C 3.798 -1.059 0.523
C 2.295 -0.995 0.308
C 1.780 0.444 0.367
C 0.337 0.524 0.153
C -0.851 0.539 -0.059
C -2.277 0.573 -0.229
O -3.002 0.669 0.927
N -2.819 0.512 -1.369
C -4.274 0.553 -1.399
H 4.326 -0.479 -0.234
H 4.070 -0.659 1.499
H 4.160 -2.085 0.469
H 2.030 -1.424 -0.659
H 1.778 -1.588 1.065
H 2.024 0.884 1.335
H -2.388 0.713 1.665
H 2.285 1.046 -0.391
H -4.697 -0.332 -0.922
H -4.599 0.583 -2.434
H -4.664 1.427 -0.874

Bond lengths, start to saddle to product (Å; atoms in order): N8–H17 1.01, 1.38, 5.22; C3–H17 4.59, 1.42, 1.09


C[C@]1([SiH2]F)OC[C@]1(O)Br → Br.CC1([SiH2]F)OCC1=O (loss of hydrogen bromide)

17
reactant, positions in Å
C 1.752 0.752 0.338
C 0.331 0.356 0.047
Si -0.251 0.816 -1.691
F 0.612 0.083 -2.808
O -0.640 1.050 0.916
C -1.337 -0.185 1.187
C -0.216 -0.994 0.527
O -0.513 -1.858 -0.508
Br 0.878 -1.926 1.869
H 1.977 0.623 1.395
H 2.432 0.131 -0.247
H 1.916 1.795 0.067
H -1.668 0.471 -1.863
H -0.033 2.264 -1.830
H -1.504 -0.331 2.251
H -2.270 -0.260 0.625
H -0.882 -2.671 -0.152

17
transition state, 31 kcal/mol above the reactant
C 1.722 0.662 0.192
C 0.258 0.422 -0.122
Si -0.332 1.017 -1.823
F 0.536 0.351 -2.967
O -0.681 1.107 0.783
C -1.322 -0.145 1.140
C -0.309 -0.865 0.293
O -0.181 -2.003 -0.250
Br 0.481 -2.439 2.465
H 1.926 0.381 1.223
H 2.337 0.056 -0.472
H 1.961 1.713 0.040
H -1.737 0.625 -1.982
H -0.126 2.469 -1.833
H -1.322 -0.336 2.205
H -2.323 -0.237 0.708
H -0.299 -2.664 0.524

17
product, +3 kcal/mol relative to the reactant
C 1.830 0.961 -0.205
C 0.377 0.551 -0.274
Si -0.561 0.974 -1.848
F 0.207 0.418 -3.123
O -0.471 1.172 0.767
C -0.866 -0.106 1.321
C 0.043 -0.799 0.320
O 0.395 -1.926 0.107
Br -1.384 -3.503 2.423
H 2.233 0.774 0.789
H 2.402 0.385 -0.932
H 1.941 2.019 -0.433
H -1.890 0.349 -1.780
H -0.633 2.437 -1.940
H -0.573 -0.215 2.365
H -1.930 -0.313 1.203
H -0.529 -3.059 1.364

Bond lengths, start to saddle to product (Å; atoms in order): C7–Br9 1.97, 2.80, 3.71; O8–H17 0.96, 1.02, 1.93; Br9–H17 2.78, 2.10, 1.43


CB1CCNP1OCBr → C[BH-]1CC=[NH+]P1OCBr (hydrogen shift)

19
reactant, positions in Å
C -2.176 0.423 -0.907
B -1.052 -0.167 -0.013
C -1.043 -0.296 1.548
C 0.331 -0.769 2.024
N 0.939 -1.468 0.887
P 0.627 -0.917 -0.659
O 1.329 0.654 -0.672
C 2.042 1.002 -1.788
Br 0.879 1.689 -3.242
H -2.622 -0.390 -1.488
H -2.971 0.931 -0.363
H -1.752 1.105 -1.648
H -1.380 0.607 2.056
H -1.797 -1.066 1.765
H 0.936 0.089 2.327
H 0.268 -1.451 2.872
H 1.790 -1.974 1.072
H 2.559 0.162 -2.245
H 2.703 1.831 -1.563

19
transition state, 40 kcal/mol above the reactant
C -1.929 1.240 -0.227
B -0.909 0.145 0.295
C -1.381 -0.996 1.387
C -0.034 -0.672 1.838
N 0.930 -1.311 1.081
P 0.477 -0.951 -0.598
O 1.775 0.095 -0.848
C 2.261 0.157 -2.135
Br 1.108 1.259 -3.295
H -2.674 0.771 -0.874
H -2.471 1.712 0.595
H -1.436 2.026 -0.798
H -2.184 -0.648 2.026
H -1.500 -2.022 1.059
H -0.023 0.700 1.101
H 0.204 -0.297 2.827
H 1.885 -1.054 1.290
H 2.292 -0.813 -2.625
H 3.220 0.658 -2.131

19
product, +20 kcal/mol relative to the reactant
C -2.207 0.975 -0.445
B -0.922 0.546 0.410
C -1.222 -0.638 1.572
C 0.096 -1.118 1.967
N 0.981 -1.138 1.021
P 0.421 -0.529 -0.573
O 1.749 0.450 -0.822
C 2.438 0.275 -2.009
Br 1.517 1.131 -3.516
H -2.717 0.123 -0.905
H -2.941 1.485 0.184
H -1.952 1.669 -1.249
H -1.815 -0.317 2.427
H -1.761 -1.454 1.074
H -0.284 1.448 0.909
H 0.391 -1.437 2.961
H 1.915 -1.482 1.196
H 2.530 -0.769 -2.298
H 3.397 0.774 -1.936

Changing bonds at start, saddle and product (Å; atoms numbered as listed): C4–H15 1.09, 1.56, 2.80; B2–H15 3.08, 1.32, 1.21